Calculated reactions, lowest barriers found (gas phase, electronic energies; reactants and products apart; closed-shell steps only)

Start: NOC(=S)Br
* NBr.O=C=S, energy change -37 ± 1 kcal/mol, barrier 33 ± 2 kcal/mol
* NSC(=O)Br, energy change -47 ± 1 kcal/mol, barrier 38 ± 2 kcal/mol
* Br.S=C1NO1, energy change +25 ± 1 kcal/mol, barrier 53 ± 1 kcal/mol
* SC1(Br)NO1, energy change +15 ± 1 kcal/mol, barrier 63 ± 1 kcal/mol
Start: C[C@H]1C[C@@H](N)[C@@H]1N
* C/C=C/N.C=CN, energy change +17 ± 1 kcal/mol, barrier 70 ± 2 kcal/mol
* C[C@H]1C=C[C@@H]1N.N, energy change +23 ± 1 kcal/mol, barrier 76 ± 1 kcal/mol
* CC1=CC(N)C1.N, energy change +20 ± 1 kcal/mol, barrier 78 ± 1 kcal/mol
* CC(C)C(N)C=N, energy change -5 ± 1 kcal/mol, barrier 88 ± 1 kcal/mol
* CC(C=N)CCN, energy change -5 ± 1 kcal/mol, barrier 89 ± 1 kcal/mol
* CCCC(N)C=N, energy change -5 ± 1 kcal/mol, barrier 89 ± 1 kcal/mol
* CC(CN)CC=N, energy change -4 ± 1 kcal/mol, barrier 89 ± 1 kcal/mol
Start: C#CSC(F)=S.CN1OC1F
* C/N=C\[C]SC(F)=S.O=CF, energy change -28 ± 1 kcal/mol, barrier 36 ± 2 kcal/mol
Start: CC1(C)CSC(=O)C1
* CC(C)(C=C=O)CS, energy change +31 ± 1 kcal/mol, barrier 69 ± 1 kcal/mol
* CC(C)(C=S)CC=O, energy change +32 ± 1 kcal/mol, barrier 77 ± 1 kcal/mol
* C=C(C)CC.O=C=S, energy change +15 ± 1 kcal/mol, barrier 84 ± 1 kcal/mol
* CC1(CS)CC(=O)C1, energy change +30 ± 1 kcal/mol, barrier 86 ± 1 kcal/mol
* C=C=O.CC1(C)CS1, energy change +49 ± 1 kcal/mol, barrier 89 ± 2 kcal/mol
* CC1(C)COC(=S)C1, energy change +15 ± 1 kcal/mol, barrier 97 ± 2 kcal/mol
Start: NCC=C=C1CCOC1
* C#CC1CCOC1.C=N, energy change +25 ± 1 kcal/mol, barrier 53 ± 1 kcal/mol
* [NH3+]CC#C[C-]1CCOC1, energy change +60 ± 1 kcal/mol, barrier 64 ± 1 kcal/mol
* C=C(/C=C/CN)CC=O, energy change -18 ± 1 kcal/mol, barrier 74 ± 1 kcal/mol
Start: C/C=C(\C)C(C)OCO
* C/C=C(\C)CC.O=CO, energy change -8 ± 1 kcal/mol, barrier 44 ± 1 kcal/mol
* C/C=C(\C)C(C)O.C=O, energy change +18 ± 1 kcal/mol, barrier 48 ± 1 kcal/mol
* CC[C@]1(C)OCO[C@@H]1C, energy change -9 ± 1 kcal/mol, barrier 55 ± 1 kcal/mol
* CC1[C@H](C)OCO[C@H]1C, energy change -10 ± 1 kcal/mol, barrier 68 ± 1 kcal/mol
* C[C@@H]1[C@@H](C)OCO[C@H]1C, energy change -13 ± 1 kcal/mol, barrier 71 ± 1 kcal/mol